Ring closure (ring of 6): 6 computed examples (gas phase, no zero-point energy; ±0.6 kcal/mol)

barrier in kcal/mol
- C=C/C=C(/F)C(=C=O)OC → COC1=C(F)C=CCC1=O: 9.6
- C=C/C=C\C(C)=C=S → CC1=CC=CCC1=S: 14.9
- C#CCCN[O-] → [C-]1=CONCC1: 18.6
- C#CC1=C(N=C)OO1 → C1=CCN=C2OOC=12: 35.4
- C=NC(=S)C(F)=C=N → FC1=C=[NH+]CN=C1[S-]: 39.0
- [O-]NCc1ccco1 → C1=C2CNOC([CH-]1)O2: 44.0